Calculated reactions, lowest barriers found (gas phase, no zero-point energy; relative to separate molecules; products apart, ions in contact; machine-learned potential)

Reactant: C=C/C(CC)=C(/[SiH3])Cl
Product: C=C/C(=C\[SiH2]Cl)CC
Barrier: 218 ± 2 kJ/mol
Reaction energy: -157 ± 2 kJ/mol

Reactant: C=C/C(CC)=C(/[SiH3])Cl
Product: C/C=C(/CC)C(=[SiH2])Cl
Barrier: 259 ± 2 kJ/mol
Reaction energy: +86 ± 2 kJ/mol

Reactant: C=C/C(CC)=C(/[SiH3])Cl
Product: C.C=CC(=C)C(=[SiH2])Cl
Barrier: 358 ± 9 kJ/mol
Reaction energy: +172 ± 2 kJ/mol


Reactant: C=NOOC.CC(Cl)=C=S
Product: C=[N+]=O.CO/C([S-])=C(/C)Cl
Barrier: 97 ± 3 kJ/mol
Reaction energy: -177 ± 9 kJ/mol

Reactant: C=NOOC.CC(Cl)=C=S
Product: CO/C(SCN=O)=C(/C)Cl
Barrier: 105 ± 3 kJ/mol
Reaction energy: -287 ± 3 kJ/mol

Reactant: C=NOOC.CC(Cl)=C=S
Product: COC(=S)C(C)(Cl)CN=O
Barrier: 134 ± 3 kJ/mol
Reaction energy: -353 ± 3 kJ/mol


Reactant: NC(=C\CO)/N=C\F
Product: C=CC(=N)/N=C\F.O
Barrier: 145 ± 2 kJ/mol
Reaction energy: +27 ± 2 kJ/mol

Reactant: NC(=C\CO)/N=C\F
Product: NC1=N[C@@H](F)[C@H]1CO
Barrier: 160 ± 2 kJ/mol
Reaction energy: -15 ± 2 kJ/mol

Reactant: NC(=C\CO)/N=C\F
Product: N=C(CCO)/N=C\F
Barrier: 228 ± 2 kJ/mol
Reaction energy: -31 ± 2 kJ/mol

Reactant: NC(=C\CO)/N=C\F
Product: N[C@@H](/N=C\F)[C@H]1CO1
Barrier: 357 ± 2 kJ/mol
Reaction energy: +69 ± 2 kJ/mol


Reactant: N=C[C@@H]1[BH2-][C@@]1(C#[NH+])CCO
Product: N#C[C@@]1(CCO)[BH2-][C@H]1C=[NH2+]
Barrier: 58 ± 3 kJ/mol
Reaction energy: -108 ± 3 kJ/mol

Reactant: N=C[C@@H]1[BH2-][C@@]1(C#[NH+])CCO
Product: B/C(=C\N)C(=C=N)CCO
Barrier: 280 ± 3 kJ/mol
Reaction energy: -15 ± 3 kJ/mol